Computed reactions, easiest found (gas phase, electronic energies; reactants and products apart; machine-learned potential)

Reactions of S=C=NC1CC1.Sc1[c-][nH+][nH]c1

| product | barrier (kcal/mol) | reaction energy (kcal/mol) |
|---|---|---|
| [S-]/C(=N/C1CC1)c1[nH][nH+]cc1S | 1.3 ± 0.8 | -23.6 ± 0.9 |
| S=C=NC1CC1.SC1[C]NN=C1 | 35.6 ± 0.9 | 3.5 ± 0.8 |


Reactions of C=C(O)/C=C\O.N#C/N=C\S

| product | barrier (kcal/mol) | reaction energy (kcal/mol) |
|---|---|---|
| CC(=O)/C=C\O.N=C=NC=S | -0.4 ± 0.8 | -8.3 ± 0.8 |
| N=C=NC(S)C/C(O)=C/C=O | 14.8 ± 0.8 | -15.3 ± 0.8 |
| N#CN1[C@H](O)C=C(O)C[C@H]1S | 27.5 ± 0.8 | -27.0 ± 0.8 |


Reactions of CC(=O)N/C=C(\Cl)C1CC1

| product | barrier (kcal/mol) | reaction energy (kcal/mol) |
|---|---|---|
| C/C(O)=N\C=C(/Cl)C1CC1 | 46.6 ± 0.7 | 15.0 ± 0.7 |
| C=C/C=C(/Cl)CNC(C)=O | 67.0 ± 2.1 | -4.1 ± 0.7 |
| C=C(O)N/C=C(\Cl)C1CC1 | 75.3 ± 0.7 | 25.3 ± 0.7 |
| C=C=O.N=CC(Cl)C1CC1 | 87.0 ± 0.7 | 43.7 ± 0.7 |
| CC1=NCC(Cl)(C2CC2)O1 | 87.6 ± 0.7 | 2.6 ± 0.7 |
| C.O=C=N/C=C(\Cl)C1CC1 | 88.4 ± 0.7 | 20.0 ± 0.7 |